Loss of methanol: 12 computed examples (electronic energies, gas phase; products apart; closed-shell steps only; from a machine-learned potential)

barrier, reaction energy in kcal/mol
NC(CO)C(=O)O | CO.N=CC(=O)O | 112.4 ± 0.5 | 26.8 ± 0.5
COC1(N)CCCO1 | CO.NC1=CCCO1 | 53.5 ± 0.6 | 22.2 ± 0.6
COC(C)(N)[SiH2]CNO | CC(=N)[SiH2]CNO.CO | 52.6 ± 0.6 | 12.6 ± 0.6
CO/C(C)=C/C(C)(C)C | C=C=CC(C)(C)C.CO | 79.4 ± 0.4 | 30.0 ± 0.4
C=C(N)CN(C)OC | C=C(N)/C=N\C.CO | 61.7 ± 0.6 | -12.7 ± 0.6
COC(=S)C(O)O[SiH2]N | CO.OC1O[SiH2]NC1=S | 47.8 ± 0.6 | 8.2 ± 0.6
CONC(CN)C(=O)O | CO.N=C(CN)C(=O)O | 54.3 ± 0.6 | -20.5 ± 0.6
COC(NS)C(=O)O | CO.O=C(O)/C=N/S | 60.7 ± 0.6 | 14.4 ± 0.6
COCC(NC(C)(C)C)C(=O)O | C=C(NC(C)(C)C)C(=O)O.CO | 59.5 ± 0.8 | 9.7 ± 0.8
CONC(N)C(=O)O | CO.N=C(N)C(=O)O | 55.4 ± 0.6 | -31.5 ± 0.6
COC(NC(C)C)C(=O)O | CC(C)/N=C\C(=O)O.CO | 57.2 ± 0.7 | 16.9 ± 0.7
COC(NF)C(=O)O | CO.O=C(O)/C=N\F | 57.7 ± 0.6 | 12.6 ± 0.6